Easiest reactions found, calculated (electronic energies, gas phase; products apart; ±0.6 kcal/mol)

Start: NC(O)C(=O)CCO

| product | barrier (kcal/mol) | reaction energy (kcal/mol) |
|---|---|---|
| N.O=CC(=O)CCO | 42.2 | 16.4 |
| C=C(O)C(N)O.C=O | 42.9 | 33.0 |
| N[C@@H]1O[C@@]1(O)CCO | 54.3 | 16.6 |
| N[C@@H](O)[C@]1(O)CCO1 | 56.5 | 12.5 |
| N=CC(=O)CCO.O | 61.8 | 15.3 |
| C=CC(=O)C(N)O.O | 69.6 | 13.2 |
| NC(O)/C(O)=C\CO | 73.8 | 15.1 |
| C=O.CC(=O)C(N)O | 98.5 | 19.7 |